Easiest reactions found, calculated (gas phase, no zero-point energy; reactants and products apart)

reactant: CC(C)C(=O)C(C)(Cl)CCO
product: C=C(CCO)C(=O)C(C)C.Cl
barrier: 54.6 ± 0.8 kcal/mol
reaction energy: 19.4 ± 0.8 kcal/mol

reactant: CC(C)C(=O)C(C)(Cl)CCO
product: C=CC(C)(Cl)C(=O)C(C)C.O
barrier: 70.1 ± 0.8 kcal/mol
reaction energy: 13.8 ± 0.8 kcal/mol

reactant: CC(C)C(=O)C(C)(Cl)CCO
product: CC(Cl)CCOC(=O)C(C)C
barrier: 76.7 ± 0.8 kcal/mol
reaction energy: -13.1 ± 0.8 kcal/mol

reactant: CC(C)C(=O)C(C)(Cl)CCO
product: C=C(Cl)CCO.CC(C)C=O
barrier: 89.2 ± 0.8 kcal/mol
reaction energy: 29.9 ± 0.8 kcal/mol

reactant: CC(C)C(=O)C(C)(Cl)CCO
product: C=O.CC(C)C(=O)C(C)(C)Cl
barrier: 95.7 ± 0.8 kcal/mol
reaction energy: 19.0 ± 0.8 kcal/mol

reactant: C=[O+][O-].CP(C)c1ccco1
product: CP(C)[C@]12COO[C@H]1C=CO2
barrier: 0.8 ± 0.8 kcal/mol
reaction energy: -49.9 ± 0.8 kcal/mol

reactant: C=[O+][O-].CP(C)c1ccco1
product: CP(C)C1=C[C@H]2OOC[C@H]2O1
barrier: 1.0 ± 0.8 kcal/mol
reaction energy: -51.2 ± 0.8 kcal/mol

reactant: C=[O+][O-].CP(C)c1ccco1
product: CP(C)[C@]12OC=C[C@H]1COO2
barrier: 1.3 ± 0.8 kcal/mol
reaction energy: -53.6 ± 0.8 kcal/mol

reactant: C=[O+][O-].CP(C)c1ccco1
product: CP(C)C1=C[C@H]2COO[C@H]2O1
barrier: 1.6 ± 0.8 kcal/mol
reaction energy: -55.8 ± 0.8 kcal/mol

reactant: C=[O+][O-].CP(C)c1ccco1
product: C=O.CP(C)(=O)c1ccco1
barrier: 6.3 ± 0.8 kcal/mol
reaction energy: -124.7 ± 0.8 kcal/mol

reactant: C=[O+][O-].CP(C)c1ccco1
product: CP(CCOO)c1ccco1
barrier: 23.3 ± 0.8 kcal/mol
reaction energy: -50.8 ± 0.8 kcal/mol

reactant: C=[O+][O-].CP(C)c1ccco1
product: C=O.CP(C)c1ccc[o+]1[O-]
barrier: 28.5 ± 0.8 kcal/mol
reaction energy: 22.8 ± 0.8 kcal/mol

reactant: C=[O+][O-].CP(C)c1ccco1
product: C=O.CP(C)C1=C[C@H]2O[C@H]2O1
barrier: 32.6 ± 2.1 kcal/mol
reaction energy: -64.8 ± 0.8 kcal/mol